Computed activation energies (gas phase, electronic energies; closed-shell steps only; ±0.03 eV)

C=N[C@H](CC)[C@:1]([SiH3:2])([SH:3])[CH2:4]N>>C=NC(CC)/[C:1]([S:3][SiH3:2])=[CH:4]\N.[H:5][H:6]
broken C1–Si2, S3–H5, C4–H6; formed Si2–S3, H5–H6
activation energy 2.23 eV

* * *

C[C@H]1O[CH2:1]C(Br)=C[C@@H:2]1[OH:3]>>CC1O[CH:1]=C(Br)C=[CH:2]1.[OH2:3]
broken C1–H4, C2–O3; formed O3–H4
activation energy 3.06 eV

C[C@H:1]1OCC(Br)=C[C@@H:2]1[OH:3]>>C[C:1]1=[CH:2]C=C(Br)CO1.[OH2:3]
broken C1–H4, C2–O3; formed O3–H4
activation energy 3.27 eV

C[C@H]1OCC(Br)=[CH:1][C@@H:2]1[OH:3]>>CC1OCC(Br)=[C:1]=[CH:2]1.[OH2:3]
broken C1–H4, C2–O3; formed O3–H4
activation energy 3.47 eV

C[C@@H]1OCC(Br)=[CH:1][C@H:2]1[OH:3]>>CC(OCC(Br)=[CH2:1])[CH:2]=[O:3]
broken C1–C2, O3–H4; formed C1–H4
activation energy 3.91 eV